Loss of carbon monoxide: 6 computed examples (gas phase, no zero-point energy; products apart; closed-shell steps only; from a machine-learned potential)

barrier, reaction energy in kcal/mol
N=C(N)C(Cl)C=O | NC(N)=CCl.[C-]#[O+] | 46.3 ± 0.5 | 5.7 ± 0.5
CC1=CC(O)C(=O)O1 | CC(=O)CC=O.[C-]#[O+] | 67.6 ± 0.3 | 9.6 ± 0.3
CC[C@]12C[C@](C#N)(SN1)C2=O | CCC(=N)CC(=S)C#N.[C-]#[O+] | 40.7 ± 0.8 | -11.2 ± 0.8
C[C@]12C[C@@]1(F)C(=O)O2 | C=C(F)C(C)=O.[C-]#[O+] | 50.3 ± 0.6 | -17.9 ± 0.6
O=C1CCB(O)C(=O)C1=O | O=C1CCB(O)C1=O.[C-]#[O+] | 55.3 ± 0.7 | 2.5 ± 0.7
O=C1CCB(O)C(=O)C1=O | O=C=C1CCB(O)O1.[C-]#[O+] | 30.3 ± 0.7 | -15.5 ± 0.7